Ring opening, calculated barrier and reaction energy (electronic energies, gas phase; closed-shell steps only; from a machine-learned potential)

(barrier, reaction energy; kcal/mol)
COC1=CC(N)(N)C1(C)OC → CO/C(C)=C(/C=C(N)N)OC: 31.2 ± 0.8, -7.6 ± 0.8
O=C=NC1=NN2CSC1C2 → O=C=NC1=CC[N+](C[S-])=N1: 40.4 ± 0.7, 33.0 ± 0.7
COC#CC1NN1 → COC#C[CH-][NH+]=N: 40.5 ± 0.5, -0.8 ± 0.5
CCO[C@@]1(N)ON[C@@H]1C → CCOC(=[NH2+])C(C)N[O-]: 41.1 ± 0.6, 33.0 ± 0.7
CC1(F)CNC1=O → C=[NH+]/C([O-])=C(\C)F: 54.5 ± 2.1, 40.7 ± 0.5
NCP1N=CCC1NN → C=C/N=P(=C\NN)/CN: 66.7 ± 2.2, 41.5 ± 0.6